Calculated reaction path (gas phase, electronic energies; ±2 kJ/mol)

C=C(C)[C@H](C)[C@H](C)Cl → C=CC(C)C(=C)C.Cl (loss of hydrogen chloride)

Reactant (Å):
C 1.70 0.75 -0.53
C 0.91 -0.31 -0.36
C 1.44 -1.70 -0.29
C -0.61 -0.19 -0.29
C -1.16 0.05 -1.69
C -1.03 0.89 0.71
C -0.55 0.62 2.12
Cl -2.83 1.01 0.75
H 2.78 0.63 -0.62
H 1.32 1.76 -0.60
H 2.52 -1.73 -0.42
H 1.19 -2.16 0.66
H 0.99 -2.32 -1.07
H -1.00 -1.14 0.09
H -2.25 -0.00 -1.70
H -0.86 1.03 -2.05
H -0.77 -0.70 -2.38
H -0.70 1.87 0.37
H -0.95 -0.33 2.48
H 0.54 0.57 2.14
H -0.88 1.41 2.79

Transition state (Å), 225 kJ/mol above it:
C 1.72 0.48 -1.22
C 0.97 -0.41 -0.57
C 1.55 -1.65 0.05
C -0.53 -0.19 -0.36
C -1.27 0.34 -1.58
C -0.46 0.75 0.78
C -0.46 0.38 2.13
Cl -3.08 1.35 1.11
H 2.78 0.32 -1.36
H 1.29 1.38 -1.66
H 2.62 -1.71 -0.12
H 1.36 -1.68 1.12
H 1.07 -2.54 -0.38
H -0.97 -1.13 -0.02
H -2.33 0.43 -1.34
H -0.90 1.33 -1.86
H -1.12 -0.33 -2.42
H -0.34 1.80 0.53
H -0.41 -0.68 2.36
H -0.02 1.06 2.84
H -1.64 0.68 2.07

Product (Å), at 69 kJ/mol:
C 1.74 0.18 -1.74
C 1.16 -0.43 -0.71
C 1.88 -1.45 0.12
C -0.28 -0.16 -0.29
C -1.11 0.56 -1.35
C -0.27 0.63 0.99
C -0.63 0.16 2.18
Cl -3.97 1.18 1.36
H 2.77 -0.03 -1.99
H 1.22 0.90 -2.35
H 2.92 -1.53 -0.18
H 1.84 -1.19 1.18
H 1.42 -2.43 0.02
H -0.74 -1.13 -0.08
H -2.15 0.63 -1.03
H -0.74 1.58 -1.51
H -1.07 0.04 -2.30
H 0.08 1.65 0.90
H -0.98 -0.86 2.30
H -0.58 0.77 3.07
H -2.72 0.95 1.52

Changing bonds at start, saddle and product (Å; atoms numbered as listed): C6–Cl8 1.81, 2.72, 3.76; C7–H21 1.09, 1.22, 2.32; Cl8–H21 2.85, 1.86, 1.29


C/C=N\CC/C=C/N → C=CN1CCCC1N

Reactant (Å):
C 1.75 0.13 2.32
C 1.83 0.64 0.91
N 0.89 1.02 0.14
C -0.48 0.99 0.62
C -1.12 -0.39 0.48
C -1.29 -0.90 -0.92
C -0.86 -0.29 -2.03
N -1.12 -0.71 -3.33
H 0.77 0.24 2.77
H 2.02 -0.93 2.34
H 2.49 0.65 2.94
H 2.83 0.67 0.49
H -1.05 1.70 0.02
H -0.56 1.31 1.66
H -0.53 -1.11 1.06
H -2.10 -0.35 0.97
H -1.84 -1.83 -1.02
H -0.29 0.63 -1.96
H -0.38 -0.52 -3.98
H -1.41 -1.68 -3.40

Transition state (Å), 191 kJ/mol above it:
C 1.38 -0.49 1.29
C 1.53 0.56 0.36
N 0.60 1.39 -0.03
C -0.61 1.42 0.80
C -1.52 0.15 0.71
C -0.87 -0.85 -0.23
C -0.48 -0.31 -1.46
N 0.22 -1.03 -2.36
H 0.70 -0.36 2.13
H 0.26 -1.05 0.39
H 2.23 -1.13 1.48
H 2.44 0.57 -0.24
H -1.19 2.29 0.49
H -0.33 1.59 1.85
H -1.63 -0.30 1.69
H -2.52 0.43 0.37
H -1.26 -1.86 -0.23
H -0.73 0.70 -1.76
H 0.65 -0.55 -3.13
H 0.67 -1.87 -2.06

Product (Å), at -36 kJ/mol:
C 1.86 0.19 1.69
C 1.50 0.21 0.40
N 0.36 0.77 -0.17
C -0.76 1.07 0.71
C -1.60 -0.22 0.75
C -1.23 -0.95 -0.55
C -0.28 0.01 -1.27
N 0.57 -0.66 -2.21
H 1.25 0.58 2.49
H -0.69 -1.88 -0.33
H 2.82 -0.22 1.96
H 2.18 -0.20 -0.33
H -1.33 1.88 0.25
H -0.42 1.41 1.68
H -1.34 -0.82 1.62
H -2.67 0.01 0.81
H -2.09 -1.21 -1.17
H -0.86 0.75 -1.83
H 1.21 -0.03 -2.66
H 1.09 -1.41 -1.78

Bond lengths, start to saddle to product (Å; atoms in order): C1–H10 1.09, 1.54, 3.86; N3–C7 3.08, 2.47, 1.49; C6–H10 4.64, 1.30, 1.09


N#CC1=[N+]([S-])C(C=N)N1 → N#CC(=N\[S-])/[NH+]=C\C=N (ring opening)

Reactant (Å):
N -1.81 2.19 -0.21
C -1.37 1.04 0.09
C 0.02 0.68 -0.29
N 0.14 -0.59 -1.07
C 0.93 -1.05 -0.00
C 1.56 -2.29 0.22
N 2.09 -3.31 0.37
S 1.06 0.40 2.37
N 0.78 -0.00 0.79
H -2.77 2.31 0.10
H -1.94 0.27 0.62
H 0.56 1.53 -0.71
H 0.59 -0.51 -1.97

Transition state (Å), 68 kJ/mol above it:
N -1.77 2.17 0.13
C -1.32 0.98 -0.05
C -0.09 0.81 -0.79
N 0.34 -0.49 -1.12
C 0.91 -0.90 0.08
C 1.29 -2.23 0.37
N 1.62 -3.33 0.58
S 1.12 0.28 2.48
N 0.97 0.13 0.90
H -2.61 2.14 0.70
H -1.77 0.08 0.36
H 0.28 1.65 -1.37
H 0.88 -0.62 -1.96

Product (Å), at 2 kJ/mol:
N -1.59 2.59 -0.57
C -1.00 1.57 -0.07
C -0.34 0.70 -1.02
N 0.35 -0.41 -0.76
C 0.67 -1.05 0.42
C 1.45 -2.24 0.23
N 2.08 -3.19 0.02
S 0.64 -1.30 2.96
N 0.27 -0.55 1.57
H -2.02 3.14 0.17
H -0.95 1.31 0.98
H -0.41 0.96 -2.06
H 0.72 -0.87 -1.57

Changing bonds at start, saddle and product (Å; atoms numbered as listed): C3–N9 1.49, 2.11, 2.94